Loss of hydrogen chloride, calculated reaction energy and barrier (electronic energies, gas phase; products apart; closed-shell steps only; from a machine-learned potential, ±2 kJ/mol)

reaction energy, barrier in kJ/mol
C#CC(Cl)(CCCCO)NC → C#C/C(CCCCO)=N\C.Cl: 47, 76
CO[C@@]1(Cl)CP[C@H](S)C1 → COC1=CPC(S)C1.Cl: 64, 151
CSCC(C)C(=O)Cl → CSCC(C)=C=O.Cl: 117, 172
CCCCC(Cl)CN → CCCC/C=C\N.Cl: 70, 235
CC(CCCl)[SiH2]ON → C=CC(C)[SiH2]ON.Cl: 73, 254
C[C@@H]1[C@@H](Cl)C[C@]1(N)Cl → CC1=CCC1(N)Cl.Cl: 98, 262